Addition, calculated (gas phase, electronic energies; relative to separate molecules; ±0.8 kcal/mol)

barrier, reaction energy in kcal/mol
- CBC.COC(=O)C(C)=C=O → COC(=O)C(C)(C=O)B(C)C: 6.0, -29.1
- CC(=C=O)C(C)C.S → C/C(=C(\O)S)C(C)C: 40.2, -10.0
- C=CCC=C=O.c1cc[nH]c1 → C=CCCC(=O)n1cccc1: 47.0, -35.9
- C=C=NC1C=C1.O=C=NC(O)Cl → C=C=N[C@H]1C[C@H]1O[C@H](Cl)N=C=O: 46.7, -35.5
- CCCC=C=O.c1cc[nH]c1 → CCCCC(=O)n1cccc1: 47.3, -35.6
- CO.O=C=CCOC(F)(F)F → CO/C(O)=C/COC(F)(F)F: 27.2, -18.6
- C=COC.NC(=O)CC=C=O → COC(C)C(=C=O)CC(N)=O: 49.5, -21.7
- BO.CC(=C=O)C(N)=O → C/C(=C/OBO)C(N)=O: 19.6, -55.5
- CC(=C=O)C1CC1.CN → CNC(=O)C(C)C1CC1: 33.6, -43.2
- BrOC1C=NC1.N#CN1CCS1 → N=C(N1C=C(OBr)C1)N1CCS1: 31.6, -18.5
- C=CN(C)C.CC(=C=O)CCO → C/C(=C/CO)C(=O)C(C)N(C)C: 43.1, -28.1
- C=P.CC(Br)=C=O → C=C(Br)C(=O)CP: 18.6, -34.8
- CC(=O)O.CC(S)=C=O → C=C(S)C(=O)OC(C)O: 50.7, -10.1
- N#CCC=C=O.[N-]=[N+]=N → N#CC/C=C(/O)N=[N+]=[N-]: 33.1, -16.9
- N.N#CCC=C=O → N#CCCC(N)=O: 34.5, -41.3